Calculated barriers (electronic energies, gas phase; ±3 kJ/mol)

**C[C@@H](N)N[C@H]1NP(F)C1=O**

| product | barrier (kJ/mol) |
|---|---|
| C[C@@H]1N[C@H]2NP(F)[C@@]2(O)N1 | 125 |
| CC=N.NC1NP(F)C1=O | 254 |
| C=CN.NC1NP(F)C1=O | 276 |
| C[C@@H](N)N[C@H]1N2P(F)[C@]12O | 323 |

**C=C(C)[C@@]1(C)C[C@H](C)CC1=S**

| product | barrier (kJ/mol) |
|---|---|
| CC(C)=C(C)CC(C)C=C=S | 227 |
| C=CCC(C)(C(=C)C)C(=C)S | 249 |
| C=C(C)/C(C)=C\C(C)CC=S | 284 |